Calculated relative energies of isomers, kJ/mol (gas phase, electronic energies; best shapes found)

O=CO[C@@H](O)BN1CC[C@@]1(S)Cl  0
CC[NH+]([BH-]1C(=O)OC1O)C(=S)Cl  60 ± 4
O=C1OC(O)[BH-]1[NH+]1CCC1(S)Cl  71 ± 4

---

CN(C)N=C=CCC=O  0
CN(C)NC#CCC=O  68 ± 3
CN(C)N=C=C1CC1O  114 ± 3
C=C1/C(=N/N(C)C)C1O  114 ± 3

---

O/C(F)=N/Cl  0
O/N=C(\F)Cl  85 ± 1
[O-]/[NH+]=C(\F)Cl  162 ± 1

---

CB1C(C)=CCC12CN2  0
C=C=C(C)CC(=N)BC  117 ± 3
CBC1(CC#CC)CN1  170 ± 3

---

C=N/N=C(\C=C\P)OCC  0
C=N/N=C(\C=C/P)OCC  3 ± 3
CCOC(=C=CP)/N=N\C  173 ± 3

---

O=C(S)C(N=C=S)C(=O)Br  0
O=C(S)/C(N=C=S)=C(/O)Br  38 ± 3
O=C(S)C1(C(=O)Br)NC1=S  125 ± 3
O=C(S)C1(C(=O)Br)N=C1S  127 ± 3
O=C(Br)C1(C(O)=S)N=C1S  141 ± 3

---

O=C1Cc2ccoc2N1  0
C#CC1CC(=O)NC1=O  13 ± 3
C=C1[C@@H]2C(=O)NC(=O)[C@H]12  22 ± 3
C#CCCC(=O)N=C=O  77 ± 3
C=C=CCC(=O)N=C=O  78 ± 3
C#CC1CC(O)=NC1=O  78 ± 3
C#CC1CC(=O)N=C1O  81 ± 3
C#CC1C=C(O)NC1=O  116 ± 3
C#CC(=C=O)CC(N)=O  134 ± 3
C#CC(C=C=O)C(N)=O  145 ± 3
C=C1NC(=O)C=C=CO1  210 ± 3
O=C1CC2=C=COC2N1  248 ± 3

---

O=C1CC(B(O)O)C(=O)N1  0
O=C1CC=C(OB(O)O)N1  19 ± 3
NC(=O)C1CC(=O)OB1O  43 ± 3
O=C1N=C(O)CC1B(O)O  64 ± 3
O=C1CC(B(O)O)=C(O)N1  66 ± 3
N=C1OC(=O)CC1B(O)O  71 ± 3
O=C1CC(B(O)O)C(O)=N1  82 ± 3
CC(B(O)O)C(=O)N=C=O  88 ± 3
NC(=O)CC(=C=O)B(O)O  98 ± 3
N=C(CC=C=O)OB(O)O  99 ± 3
O=C1NC(O)=CC1B(O)O  100 ± 3
O=C=NC(=O)CCB(O)O  115 ± 3
O=C1N[C@@]2(O)C[C@@H]1B(O)O2  119 ± 3
NC(=O)C(C=C=O)B(O)O  133 ± 3
O=C1C[C@@H]2B(O)O[C@]2(O)N1  140 ± 3

---

CC(C)(N)NCO  0
CC(C)(N)CNO  133 ± 2
CC(CN)CNO  153 ± 2

---

S=C1C=CCO1  0
Sc1ccco1  2 ± 2
C=CC1SC1=O  70 ± 2
O=CCC=C=S  85 ± 2
O/C=C\C=C=S  100 ± 2
S=C=CC1CO1  176 ± 2
SC1=C=CCO1  252 ± 2